Computed reactant, transition state and product (gas phase, electronic energies; ±0.6 kcal/mol)

O[C@]12C[C@@H](F)[C@H]1CO2 → C=CC(F)CC(=O)O

15
reactant, positions in Å
O -1.937 -0.695 0.725
C -0.641 -0.353 0.456
C -0.293 1.115 0.722
C 0.322 1.197 -0.690
F 1.641 1.605 -0.732
C 0.092 -0.299 -0.926
C 1.107 -1.205 -0.233
O 0.308 -1.278 0.982
H -2.022 -1.643 0.586
H -1.156 1.757 0.877
H 0.429 1.241 1.525
H -0.239 1.828 -1.375
H -0.324 -0.623 -1.874
H 2.081 -0.758 -0.044
H 1.221 -2.191 -0.678

15
transition state, 30.8 kcal/mol above the reactant
O -1.987 -0.476 1.269
C -0.784 -0.377 0.756
C -0.248 0.997 0.571
C 0.210 1.068 -0.887
F 1.348 1.955 -0.936
C 0.442 -0.312 -1.289
C 1.048 -1.178 -0.290
O -0.050 -1.435 0.805
H -2.193 -1.414 1.378
H -0.995 1.734 0.844
H 0.620 1.101 1.232
H -0.534 1.565 -1.504
H 0.575 -0.565 -2.331
H 1.858 -0.781 0.329
H 1.280 -2.180 -0.626

15
product, -37.0 kcal/mol relative to the reactant
O -2.091 -0.346 0.743
C -0.846 -0.369 1.263
C -0.024 0.797 0.788
C 0.027 0.924 -0.724
F 0.591 2.170 -1.013
C 0.830 -0.115 -1.439
C 1.407 -1.172 -0.872
O -0.476 -1.225 2.021
H -2.546 -1.122 1.095
H -0.487 1.708 1.171
H 0.974 0.711 1.205
H -0.988 0.949 -1.124
H 0.917 0.043 -2.508
H 1.344 -1.372 0.189
H 1.956 -1.882 -1.472

Bond lengths, start to saddle to product (Å; atoms in order): C2–C6 1.57, 2.38, 3.19; C7–O8 1.46, 1.57, 3.45